Retro-[4+2] cycloaddition: 6 computed examples (gas phase, electronic energies; products apart; closed-shell steps only; ±0.6 kcal/mol)

(barrier, reaction energy; kcal/mol)
C1=CNNCN1>>C=N.N=CC=N  44  9
COC(=N)C1=CNOCC1>>C=C(C=N)C(=N)OC.C=O  30  0
OC1=C=CCCP1>>C#CC(O)=P.C=C  46  28
O=CCN1NCC=C=C1O>>C=CC#CO.N=NCC=O  42  28
C=C=C1N=NCN=C1C>>C=C=C=C(C)N=C.N#N  19  -23
CC1=NC(C)C=CS1>>C#C.C/C=N\C(C)=S  77  58